Calculated reaction path (gas phase, electronic energies; ±3 kJ/mol)

C#CC[C@H](C)[C@@](C)([SiH3])OC → C=C1C[C@H](C)[C@](C)(OC)[SiH2]1

Start (Å)
C -1.947 -2.864 1.472
C -1.824 -1.710 1.143
C -1.638 -0.304 0.796
C -0.170 0.163 0.894
C -0.134 1.609 1.395
C 0.607 -0.118 -0.416
C 2.024 0.457 -0.351
Si 0.792 -1.977 -0.817
O -0.083 0.311 -1.606
C -0.216 1.697 -1.862
H -2.055 -3.885 1.742
H -2.252 0.294 1.471
H -2.004 -0.123 -0.216
H 0.319 -0.446 1.660
H -0.582 1.652 2.388
H 0.881 1.991 1.481
H -0.697 2.283 0.755
H 2.038 1.534 -0.195
H 2.563 0.238 -1.272
H 2.568 0.002 0.480
H 1.285 -2.706 0.370
H -0.466 -2.562 -1.302
H 1.813 -2.070 -1.882
H -0.445 1.789 -2.921
H -1.033 2.136 -1.289
H 0.701 2.248 -1.654

Saddle point (Å), 209 kJ/mol above the start
C -1.317 -2.617 0.443
C -1.781 -1.633 1.170
C -1.681 -0.178 0.885
C -0.215 0.285 0.983
C -0.138 1.771 1.334
C 0.574 -0.165 -0.264
C 2.032 0.293 -0.221
Si 0.581 -2.050 -0.425
O -0.041 0.170 -1.519
C -0.205 1.536 -1.851
H -1.318 -3.686 0.566
H -2.280 0.394 1.594
H -2.054 0.048 -0.121
H 0.242 -0.258 1.820
H -0.560 1.921 2.328
H 0.887 2.139 1.355
H -0.708 2.387 0.642
H 2.122 1.377 -0.269
H 2.590 -0.126 -1.059
H 2.501 -0.032 0.708
H 1.374 -2.745 0.606
H -0.982 -2.458 -0.830
H 1.184 -2.403 -1.732
H -0.317 1.578 -2.931
H -1.101 1.954 -1.387
H 0.657 2.139 -1.562

Product (Å), -153 kJ/mol from the start
C -2.340 -2.625 0.222
C -1.354 -1.727 0.144
C -1.571 -0.232 0.285
C -0.267 0.396 0.794
C -0.379 1.904 0.996
C 0.887 -0.142 -0.092
C 2.262 0.278 0.398
Si 0.486 -2.003 -0.047
O 0.716 0.121 -1.497
C 0.706 1.466 -1.934
H -2.155 -3.687 0.127
H -2.407 -0.010 0.950
H -1.800 0.196 -0.697
H -0.069 -0.040 1.784
H -1.081 2.110 1.804
H 0.576 2.351 1.269
H -0.751 2.408 0.107
H 2.401 1.361 0.374
H 3.040 -0.174 -0.217
H 2.406 -0.047 1.428
H 1.075 -2.648 1.151
H -3.369 -2.325 0.384
H 0.916 -2.734 -1.252
H 1.004 1.456 -2.980
H -0.292 1.902 -1.861
H 1.406 2.090 -1.376

Changing bonds at start, saddle and product (Å; atoms numbered as listed): Si8-H22 1.47, 1.67, 3.89; C1-H22 3.16, 1.33, 1.09; C2-Si8 3.28, 2.88, 1.87


CO[C@]1(Br)CCO[C@@]1(C)Br → Br.COC1=CCOC1(C)Br (loss of hydrogen bromide)

Start (Å)
C 2.415 0.315 0.704
O 1.123 0.917 0.660
C 0.294 0.543 -0.363
Br 1.147 0.890 -2.125
C -0.981 1.370 -0.339
C -1.918 0.509 -1.157
O -1.587 -0.836 -0.781
C -0.293 -0.909 -0.260
C -0.364 -1.391 1.177
Br 0.697 -2.289 -1.264
H 2.796 0.509 1.701
H 2.369 -0.758 0.524
H 3.063 0.773 -0.040
H -0.825 2.369 -0.734
H -1.318 1.433 0.695
H -1.762 0.642 -2.228
H -2.967 0.659 -0.920
H -0.875 -0.641 1.781
H -0.942 -2.311 1.193
H 0.620 -1.577 1.597

Saddle point (Å), 153 kJ/mol above the start
C 2.301 0.379 0.778
O 1.023 1.067 0.624
C 0.008 0.553 0.096
Br 1.729 1.849 -2.347
C -0.980 1.391 -0.569
C -1.989 0.373 -1.078
O -1.764 -0.802 -0.271
C -0.423 -0.898 0.032
C -0.266 -1.743 1.274
Br 0.605 -1.686 -1.467
H 2.776 0.855 1.625
H 2.158 -0.683 0.926
H 2.806 0.600 -0.165
H -0.347 1.872 -1.367
H -1.371 2.176 0.075
H -1.798 0.130 -2.123
H -3.025 0.656 -0.937
H -0.694 -1.217 2.128
H -0.825 -2.661 1.110
H 0.767 -1.999 1.476

Product (Å), 44 kJ/mol from the start
C 2.185 0.685 0.895
O 0.837 0.887 1.333
C -0.136 0.531 0.466
Br 1.078 1.800 -3.207
C -0.987 1.335 -0.171
C -1.968 0.489 -0.908
O -1.744 -0.839 -0.400
C -0.512 -0.891 0.178
C -0.436 -1.900 1.286
Br 0.823 -1.582 -1.283
H 2.808 1.160 1.645
H 2.427 -0.372 0.825
H 2.342 1.159 -0.074
H 1.017 0.526 -2.562
H -0.968 2.412 -0.179
H -1.792 0.495 -1.988
H -3.010 0.734 -0.714
H -1.114 -1.582 2.077
H -0.736 -2.877 0.921
H 0.575 -1.955 1.682

Bond lengths, start to saddle to product (Å; atoms in order): C3-Br4 1.99, 3.26, 4.07; C5-H14 1.09, 1.13, 3.22; Br4-H14 2.83, 2.30, 1.43


C=CC(C)(C)CC(=O)OC → C=CC(C)(C)/C=C(\O)OC ([1,3] hydrogen shift)

Start (Å)
C -1.863 1.087 0.769
C -1.401 0.149 -0.056
C -0.261 0.289 -1.031
C 0.362 1.680 -1.015
C -0.790 -0.014 -2.436
C 0.804 -0.786 -0.702
C 1.308 -0.675 0.710
O 2.136 0.113 1.094
O 0.698 -1.554 1.523
C 1.063 -1.436 2.901
H -2.693 0.878 1.428
H -1.434 2.078 0.813
H -1.871 -0.830 -0.046
H 1.169 1.729 -1.747
H -0.382 2.431 -1.282
H 0.781 1.927 -0.043
H 0.022 0.013 -3.165
H -1.250 -1.002 -2.474
H -1.539 0.722 -2.726
H 1.652 -0.659 -1.374
H 0.376 -1.776 -0.851
H 0.476 -2.183 3.423
H 0.832 -0.439 3.267
H 2.126 -1.622 3.028

Saddle point (Å), 324 kJ/mol above the start
C -2.176 1.010 0.584
C -1.657 0.106 -0.247
C -0.387 0.229 -1.054
C 0.215 1.626 -0.949
C -0.716 -0.049 -2.522
C 0.577 -0.894 -0.599
C 1.094 -0.792 0.733
O 2.109 0.001 0.768
O 0.710 -1.446 1.789
C 1.533 -1.312 2.963
H -3.080 0.798 1.136
H -1.722 1.980 0.736
H -2.161 -0.851 -0.353
H 1.106 1.693 -1.574
H -0.504 2.368 -1.296
H 0.500 1.882 0.071
H 0.196 -0.025 -3.119
H -1.174 -1.032 -2.637
H -1.411 0.699 -2.905
H 1.952 -0.136 -0.416
H 0.156 -1.871 -0.832
H 1.155 -2.046 3.666
H 1.435 -0.308 3.365
H 2.571 -1.508 2.708

Product (Å), 132 kJ/mol from the start
C -2.562 1.676 0.026
C -2.020 0.508 -0.316
C -0.610 0.265 -0.805
C 0.203 1.558 -0.841
C -0.698 -0.267 -2.244
C -0.004 -0.838 0.040
C 0.818 -0.766 1.092
O 1.411 0.331 1.626
O 1.117 -1.879 1.794
C 2.481 -1.999 2.193
H -3.586 1.732 0.364
H -2.010 2.605 -0.015
H -2.630 -0.388 -0.251
H 1.244 1.348 -1.093
H -0.193 2.227 -1.604
H 0.156 2.116 0.098
H 0.300 -0.482 -2.627
H -1.280 -1.189 -2.276
H -1.179 0.464 -2.892
H 1.235 1.083 1.056
H -0.331 -1.842 -0.193
H 2.579 -2.998 2.602
H 2.738 -1.260 2.948
H 3.141 -1.887 1.333

Bond lengths, start to saddle to product (Å; atoms in order): C6-H20 1.09, 1.58, 2.50; O8-H20 2.63, 1.20, 0.96